Easiest reactions found, calculated (gas phase, electronic energies; products apart; closed-shell steps only)

reaction, barrier, reaction energy (kcal/mol)
NOC1=C(CO)SC(O)C1>>N[C@@]1(CO)S[C@@H](O)CC1=O  21.1 ± 2.1  -51.7 ± 0.7
NOC1=C(CO)SC(O)C1>>NOC(CC=O)C(=S)CO  45.3 ± 0.7  +7.4 ± 0.7
NOC1=C(CO)SC(O)C1>>NO/C(CC=O)=C(/S)CO  49.3 ± 0.7  +9.6 ± 0.7
NOC1=C(CO)SC(O)C1>>NO[C@@]1(CC=O)S[C@H]1CO  54.4 ± 0.7  +6.5 ± 0.7
NOC1=C(CO)SC(O)C1>>NOc1ccsc1CO.O  61.5 ± 0.7  -3.3 ± 0.7
C/C=C(\C)SC(C)CS>>C/C=C/S.CCC(C)=S  45.2 ± 0.6  +18.9 ± 0.6
C/C=C(\C)SC(C)CS>>C=CCS.CCC(C)=S  47.0 ± 0.7  +20.9 ± 0.6
C/C=C(\C)SC(C)CS>>CC[C@@]1(C)SC[C@@H](C)S1  50.0 ± 0.6  -18.8 ± 0.6
C/C=C(\C)SC(C)CS>>C[C@@H]1CS[C@@H](C)[C@H](C)S1  56.3 ± 0.6  -20.1 ± 0.6
C/C=C(\C)SC(C)CS>>C/C=C(\C)S.C/C=C\S  68.9 ± 0.7  +22.1 ± 0.6
C/C=C(\C)SC(C)CS>>C=C(C)S/C(C)=C/C.S  74.4 ± 0.7  +18.0 ± 0.6
N=C=N/C=N\C(=O)ON>>N=c1ncnc(ON)o1  6.5 ± 0.6  -3.8 ± 0.6
N=C=N/C=N\C(=O)ON>>N=C(/N=C\N=C=O)ON  20.7 ± 0.6  -5.9 ± 0.6
N=C=N/C=N\C(=O)ON>>N=C=NC1N=C([O-])O[NH2+]1  21.6 ± 0.7  +13.4 ± 0.6
C=C(C)C(C)(N)/C=C/C>>C=C(C)C(C)([NH3+])/[C-]=C/C  69.1 ± 0.6  +67.9 ± 0.6
C=C(C)C(C)(N)/C=C/C>>C#CC.CC/C=C(\C)N  70.0 ± 0.6  +32.3 ± 0.6
C=C(C)C(C)(N)/C=C/C>>C=C(C)[C@@]1(C)N[C@@H]1CC  79.3 ± 0.6  +7.8 ± 0.6
C=C(C)C(C)(N)/C=C/C>>CC1=C[C@@H](C)C[C@@]1(C)N  102.5 ± 0.8  -20.6 ± 0.6
CO[C@@H]1/C(=C\N)[C@@H]1F>>CO.N=CC1=CC1F  45.7 ± 0.6  +19.1 ± 0.6
C/C(B1CC1(C)CF)=C(\N)F>>C=C(CF)CB/C(C)=C(/N)F  25.5 ± 0.8  -7.3 ± 0.8
C/C(B1CC1(C)CF)=C(\N)F>>C/C(=C\F)CB/C(C)=C(/N)F  28.4 ± 0.8  -8.5 ± 0.8
C/C(B1CC1(C)CF)=C(\N)F>>CB(/C(C)=C/F)/C(C)=C(/N)F  42.1 ± 0.8  -19.2 ± 0.8
C/C(B1CC1(C)CF)=C(\N)F>>C=C(CF)B(C)/C(C)=C(/N)F  47.1 ± 0.8  -15.0 ± 0.8
C/C(B1CC1(C)CF)=C(\N)F>>C/C(=C/B/C(C)=C(/N)F)CF  50.0 ± 0.8  -11.7 ± 0.8
C/C(B1CC1(C)CF)=C(\N)F>>CC(=C=N)B1CC1(C)CF.F  59.1 ± 0.8  +20.0 ± 0.8
C/C(B1CC1(C)CF)=C(\N)F>>C=C(CF)C/B=C(/C)C(N)F  65.8 ± 0.8  +18.3 ± 0.8